Calculated reaction energies (gas phase, electronic energies; reactants and products apart; closed-shell steps only; ±0.6 kcal/mol)

C=[O+][O-].COCOCC1CCC1

| product | reaction energy (kcal/mol) | kind |
|---|---|---|
| COCOC[C@@H]1CC[C@H]1COO | -55 | addition |
| C=O.COCOCC1(O)CCC1 | -96 |  |
| COCOC(COO)C1CCC1 | -55 | addition |
| OOCCOCOCC1CCC1 | -56 | addition |
| COC(COO)OCC1CCC1 | -54 | addition |
| COCOCCOOC1CCC1 | -50 |  |

C=[O+][O-].COCOCc1ccc(OC)cc1

| product | reaction energy (kcal/mol) | kind |
|---|---|---|
| COCOCC1=CC=C(OC)[C@@H]2OOC[C@H]12 | -30 | [3+2] cycloaddition |

COCOCP(C)C.O=CO

| product | reaction energy (kcal/mol) | kind |
|---|---|---|
| CP(C)COCOCC=O.O | +9 |  |
| CP(C)COCOCC(O)O | +1 | addition |
| COCOCP(C)OC(C)O | -7 |  |

COCOCBr.O=CO

| product | reaction energy (kcal/mol) | kind |
|---|---|---|
| COCOC(Br)C(O)O | -1 | addition |
| COCOC(Br)C=O.O | +10 |  |
| COC(OCBr)C(O)O | -5 | addition |
| OC(O)COCOCBr | -4 | addition |

COCOCC=O.O=CO

| product | reaction energy (kcal/mol) | kind |
|---|---|---|
| COCOCC(O)OC=O | -10 | addition |
| C=C=O.COCO.O=CO | +10 | loss of ketene |

COCOCB(O)O.O=CO

| product | reaction energy (kcal/mol) | kind |
|---|---|---|
| COCOCB(O)OC(O)O | +5 | addition |
| COCOCC(O)OB(O)O | -28 |  |
| COCOC.O=COB(O)O | -25 |  |
| COCOCB(O)OC=O.O | +7 |  |
| COCOCC=O.OB(O)O | -7 |  |
| COCO.O=COCB(O)O | 0 |  |
| COCOCB(O)O.O.[C-]#[O+] | +9 | loss of water |
| COCOC(C=O)B(O)O.O | +8 |  |

COCOCS(C)=O.O=CO

| product | reaction energy (kcal/mol) | kind |
|---|---|---|
| COCO[CH-][S+](C)OC(O)O | +27 | addition |

C=CCOCOC.O=CO

| product | reaction energy (kcal/mol) | kind |
|---|---|---|
| COCOCC(C)OC=O | -17 | addition |
| COCO/C=C/CC(O)O | -2 | addition |
| COCOCCCOC=O | -17 | addition |
| C=CCOC(OC)C(O)O | -3 | addition |